Calculated reaction path (electronic energies, gas phase; ±3 kJ/mol)

CCCC1CCN(C)N1 → C=NCCC(N)CCC

Reactant (Å):
C -3.242 -1.706 -1.139
C -2.037 -0.795 -1.325
C -1.373 -0.445 -0.001
C -0.165 0.456 -0.167
C 1.046 -0.206 -0.847
C 2.229 0.227 0.023
N 1.705 1.353 0.792
C 2.453 1.561 2.017
N 0.378 0.848 1.140
H -3.712 -1.948 -2.091
H -2.949 -2.642 -0.662
H -3.991 -1.233 -0.504
H -2.344 0.126 -1.828
H -1.310 -1.278 -1.982
H -1.057 -1.355 0.516
H -2.103 0.047 0.649
H -0.449 1.345 -0.745
H 0.946 -1.291 -0.855
H 1.151 0.131 -1.876
H 2.524 -0.590 0.696
H 3.099 0.548 -0.546
H 2.010 2.377 2.585
H 3.473 1.839 1.758
H 2.465 0.658 2.640
H -0.138 1.655 1.481

Transition state (Å), 289 kJ/mol above it:
C -2.952 -2.114 -0.656
C -1.942 -1.056 -1.074
C -1.157 -0.505 0.109
C -0.227 0.623 -0.307
C 1.010 0.200 -1.119
C 2.173 0.439 -0.165
N 1.794 1.615 0.622
C 2.327 1.488 2.011
N 0.383 1.273 0.890
H -3.493 -2.504 -1.517
H -2.460 -2.951 -0.161
H -3.682 -1.699 0.039
H -2.459 -0.233 -1.573
H -1.251 -1.475 -1.808
H -0.573 -1.299 0.583
H -1.857 -0.135 0.864
H -0.799 1.379 -0.843
H 0.947 -0.844 -1.424
H 1.103 0.813 -2.012
H 2.303 -0.420 0.509
H 3.114 0.642 -0.669
H 2.385 2.484 2.456
H 3.336 1.077 1.956
H 0.677 0.756 1.850
H -0.092 2.126 1.167

Product (Å), at -38 kJ/mol:
C -1.880 -2.891 -0.540
C -1.487 -1.476 -0.941
C -1.051 -0.643 0.257
C -0.738 0.815 -0.060
C 0.463 0.996 -0.988
C 1.821 0.653 -0.376
N 2.433 1.825 0.236
C 2.778 1.723 1.450
N -0.487 1.508 1.205
H -2.174 -3.485 -1.404
H -1.049 -3.398 -0.050
H -2.717 -2.879 0.160
H -2.329 -0.986 -1.438
H -0.681 -1.524 -1.675
H -0.184 -1.104 0.737
H -1.851 -0.660 1.004
H -1.610 1.225 -0.591
H 0.300 0.392 -1.880
H 0.507 2.035 -1.323
H 1.735 -0.175 0.337
H 2.494 0.339 -1.175
H 3.247 2.573 1.935
H 2.615 0.820 2.043
H -1.329 1.524 1.766
H -0.221 2.471 1.036

Bond lengths, start to saddle to product (Å; atoms in order): N7–N9 1.46, 1.48, 3.09; C8–H24 1.10, 1.81, 4.12; N9–H24 2.58, 1.13, 1.01


C=CCC(=O)NO[SiH](C)C → C=CC.C[SiH](C)ON=C=O (loss of propene)

Reactant (Å):
C 2.756 0.091 -2.663
C 2.231 1.179 -2.099
C 2.285 1.479 -0.633
C 0.928 1.435 0.057
O 0.588 2.213 0.916
N 0.171 0.345 -0.324
O -1.184 0.389 0.027
Si -1.486 -0.529 1.400
C -3.237 -0.111 1.829
C -1.255 -2.330 1.011
H 2.685 -0.083 -3.726
H 3.282 -0.647 -2.071
H 1.715 1.903 -2.721
H 2.672 2.479 -0.449
H 2.941 0.766 -0.129
H 0.283 0.033 -1.276
H -0.544 -0.129 2.462
H -3.909 -0.363 1.010
H -3.338 0.953 2.041
H -3.558 -0.666 2.712
H -1.938 -2.652 0.224
H -0.235 -2.527 0.684
H -1.445 -2.942 1.894

Transition state (Å), 244 kJ/mol above it:
C 2.017 -0.109 -2.308
C 2.243 1.221 -1.880
C 2.353 1.527 -0.499
C 0.744 1.541 0.030
O 0.536 2.362 0.901
N 0.039 0.650 -0.619
O -1.260 0.499 -0.084
Si -1.393 -0.465 1.268
C -3.170 -0.281 1.755
C -0.957 -2.232 0.882
H 1.873 -0.277 -3.366
H 2.578 -0.879 -1.788
H 2.044 2.041 -2.564
H 2.674 2.530 -0.260
H 2.824 0.764 0.112
H 0.957 -0.093 -1.713
H -0.475 0.020 2.320
H -3.822 -0.610 0.946
H -3.401 0.761 1.975
H -3.398 -0.877 2.638
H -1.602 -2.640 0.104
H 0.078 -2.320 0.549
H -1.071 -2.847 1.776

Product (Å), at 98 kJ/mol:
C 1.934 -0.483 -2.036
C 2.401 0.915 -1.787
C 3.335 1.254 -0.900
C 0.156 2.376 0.074
O 0.612 3.388 -0.272
N -0.160 1.237 0.421
O -1.534 0.997 0.676
Si -1.689 -0.424 1.568
C -3.522 -0.579 1.768
C -0.922 -1.844 0.663
H 2.069 -0.760 -3.083
H 2.482 -1.192 -1.419
H 1.929 1.698 -2.372
H 3.625 2.284 -0.753
H 3.827 0.504 -0.294
H 0.871 -0.576 -1.810
H -1.013 -0.231 2.867
H -4.009 -0.704 0.801
H -3.941 0.302 2.251
H -3.761 -1.447 2.383
H -1.391 -1.990 -0.311
H 0.142 -1.671 0.507
H -1.035 -2.765 1.236

Changing bonds at start, saddle and product (Å; atoms numbered as listed): C3–C4 1.52, 1.69, 3.51; N6–H16 1.01, 1.61, 3.05; C1–H16 2.84, 1.22, 1.09


CC[C@@H]1N2[C@H](C)[C@@]12Cl → C/C=N\C(Cl)=C\CC

Reactant (Å):
C -2.238 1.653 -0.242
C -1.135 1.036 -1.094
C -0.590 -0.212 -0.465
N 0.369 0.023 0.655
C 0.965 -1.346 0.626
C 2.297 -1.472 1.295
C 0.818 -0.581 -0.613
Cl 2.027 0.051 -1.665
H -2.621 2.561 -0.703
H -3.073 0.962 -0.118
H -1.856 1.902 0.746
H -0.318 1.744 -1.225
H -1.513 0.789 -2.087
H -1.299 -1.028 -0.322
H 0.270 -2.172 0.770
H 2.168 -1.644 2.361
H 2.879 -0.564 1.154
H 2.852 -2.311 0.877

Transition state (Å), 167 kJ/mol above it:
C -2.299 1.684 -0.975
C -1.119 0.804 -1.396
C -0.625 -0.010 -0.258
N 0.581 0.047 1.745
C 0.949 -1.206 1.318
C 2.377 -1.692 1.184
C 0.646 -0.011 0.297
Cl 1.983 0.650 -0.646
H -2.673 2.249 -1.827
H -3.116 1.079 -0.582
H -1.998 2.387 -0.200
H -0.312 1.405 -1.807
H -1.449 0.119 -2.183
H -1.347 -0.598 0.295
H 0.233 -2.026 1.458
H 2.569 -2.325 2.051
H 3.086 -0.872 1.189
H 2.513 -2.293 0.284

Product (Å), at -94 kJ/mol:
C -2.095 1.819 -1.468
C -1.029 0.726 -1.529
C -0.829 0.082 -0.197
N 0.338 -0.406 1.861
C 1.207 -1.313 2.074
C 2.173 -1.901 1.097
C 0.250 0.174 0.581
Cl 1.625 1.151 0.134
H -2.246 2.270 -2.448
H -3.048 1.413 -1.133
H -1.800 2.602 -0.772
H -0.087 1.144 -1.880
H -1.332 -0.033 -2.252
H -1.646 -0.497 0.218
H 1.235 -1.701 3.090
H 2.339 -2.952 1.326
H 3.134 -1.387 1.169
H 1.813 -1.802 0.075

Changing bonds at start, saddle and product (Å; atoms numbered as listed): C3–N4 1.49, 2.34, 2.42; C5–C7 1.46, 1.60, 2.31